[1,2] shift of a group: 10 computed examples (gas phase, electronic energies; closed-shell steps only; from a machine-learned potential)

(barrier, reaction energy; eV)
COC1=C=NC(Cl)=CC1>>CO[C]C1=NC(Cl)=CC1  1.56 ± 0.03  -0.02 ± 0.03
C=COC1([O-])C=CC(=O)C=C1C#N>>C=COC1C=C([O-])C=C(C#N)C1=O  0.35 ± 0.04  0.17 ± 0.04
NNC1=COCC(F)S1>>NN[C][C@@H]1OC[C@H](F)S1  2.30 ± 0.03  1.06 ± 0.03
BC(C)(CC)NNC>>CC[BH2-]/C(C)=[NH+]/NC  0.42 ± 0.03  -0.17 ± 0.02
BC(N)C(=O)C1(C)CC1>>[BH2-]=C[NH2+]C(=O)C1(C)CC1  1.53 ± 0.03  0.91 ± 0.03
C/C(O)=C1\CCSSN1>>C/C(O)=C1\CCS[NH+]1[S-]  2.03 ± 0.09  1.52 ± 0.03
NOCCCCCCl>>[O-][NH2+]CCCCCCl  3.47 ± 0.02  0.65 ± 0.02
C/N=C1/SCC(O)B1N>>C[N+]#C[B-]1(N)SCC1O  1.43 ± 0.03  1.03 ± 0.03
CP1#CC2=C(CO1)C2>>CC1=POCC2=C1C2  0.76 ± 0.02  -2.20 ± 0.02
CC1(F)C=N[CH-][NH+]=[SiH]1>>CC1=CN=CN[SiH]1F  0.87 ± 0.03  -3.82 ± 0.02